Easiest calculated reactions found for CN(C)CN=C=S, by partner (electronic energies, gas phase; relative to separate molecules; closed-shell steps only; ±0.03 eV)

| partner | products | barrier (eV) | reaction energy (eV) |
|---|---|---|---|
| phosphaethene | CPC(=S)/N=C\N(C)C | 1.17 | -1.11 |
| methanethiol | CS/C(S)=N\CN(C)C | 1.41 | -0.06 |
| methanol | COC(=S)NCN(C)C | 1.62 | -0.77 |
| ethanol | CCO/C(S)=N\CN(C)C | 1.68 | 0.04 |
| hydrogen cyanide | CN(C)/C=N/C(=S)C=N | 1.93 | -0.52 |
| trimethylamine | CN(C)C/N=C(\S)CN(C)C | 3.20 | -0.29 |